Calculated reaction path (gas phase, electronic energies; ±0.7 kcal/mol)

CS[C@H]1CCS[C@H]1O → CSC(C=O)CCS

Start (Å)
C -1.61 1.45 -1.81
S 0.07 0.80 -1.82
C -0.01 -0.30 -0.40
C 1.37 -0.87 -0.11
C 1.21 -1.71 1.15
S 0.00 -0.82 2.20
C -0.48 0.35 0.90
O 0.09 1.63 1.10
H -2.34 0.64 -1.82
H -1.73 2.04 -2.71
H -1.77 2.09 -0.94
H -0.70 -1.12 -0.62
H 2.06 -0.04 0.07
H 1.75 -1.47 -0.93
H 2.14 -1.83 1.71
H 0.81 -2.69 0.93
H -1.56 0.46 0.93
H 0.67 1.57 1.86

Saddle point (Å), 46.5 kcal/mol above the start
C -1.66 1.38 -1.95
S 0.03 0.76 -1.90
C -0.04 -0.25 -0.39
C 1.37 -0.73 -0.06
C 1.29 -1.58 1.20
S 0.16 -0.79 2.38
C -0.55 0.57 0.78
O 0.14 1.56 1.24
H -2.38 0.57 -1.90
H -1.76 1.89 -2.91
H -1.84 2.10 -1.15
H -0.71 -1.09 -0.56
H 2.00 0.14 0.10
H 1.79 -1.31 -0.89
H 2.26 -1.70 1.68
H 0.88 -2.57 0.99
H -1.64 0.59 0.89
H 0.62 0.68 2.13

Product (Å), 11.2 kcal/mol from the start
C -1.74 1.03 -2.24
S -0.02 0.55 -2.00
C -0.07 -0.03 -0.27
C 1.34 -0.48 0.11
C 1.34 -1.56 1.18
S 0.33 -1.20 2.65
C -0.58 1.10 0.61
O 0.14 1.95 1.09
H -2.42 0.23 -1.93
H -1.87 1.20 -3.30
H -1.98 1.95 -1.70
H -0.77 -0.86 -0.21
H 1.89 0.40 0.46
H 1.86 -0.87 -0.77
H 2.35 -1.79 1.49
H 0.90 -2.48 0.78
H -1.67 1.13 0.76
H 0.96 -0.06 2.99

Bond lengths, start to saddle to product (Å; atoms in order): S6–C7 1.82, 2.21, 3.20; O8–H18 0.96, 1.34, 2.88; S6–H18 2.51, 1.56, 1.34


COCc1nccc(CC(C)=O)n1 → COC[C@@H]1N=C[C@H]2CC(=O)CC2=N1

Start (Å)
C 1.95 -1.27 -0.82
C 1.19 -2.40 -0.56
N 0.12 -2.38 0.24
C -0.17 -1.20 0.79
N 0.51 -0.06 0.63
C 1.57 -0.10 -0.18
C -1.39 -1.13 1.66
O -2.38 -0.44 0.93
C -3.56 -0.28 1.69
C 2.30 1.19 -0.42
C 1.80 1.88 -1.69
C 0.33 2.20 -1.76
O 2.56 2.15 -2.58
H 2.80 -1.30 -1.48
H 1.43 -3.35 -1.02
H -1.73 -2.14 1.90
H -1.16 -0.59 2.58
H -4.28 0.25 1.07
H -3.98 -1.25 1.97
H -3.36 0.30 2.60
H 2.11 1.85 0.43
H 3.37 1.03 -0.54
H -0.24 1.27 -1.82
H 0.13 2.81 -2.63
H -0.00 2.70 -0.85

Saddle point (Å), 94.4 kcal/mol above the start
C 1.73 -1.01 -0.99
C 0.87 -2.13 -0.87
N -0.14 -2.06 -0.05
C -0.21 -0.81 0.59
N 0.95 -0.18 1.08
C 1.90 -0.21 0.18
C -1.45 -0.60 1.43
O -2.38 0.13 0.66
C -3.58 0.33 1.36
C 2.69 1.03 -0.07
C 1.88 1.58 -1.28
C 0.53 0.91 -1.53
O 2.30 2.43 -2.01
H 2.45 -0.95 -1.79
H 0.99 -3.02 -1.48
H -1.87 -1.57 1.72
H -1.18 -0.05 2.33
H -4.24 0.89 0.71
H -4.05 -0.63 1.61
H -3.41 0.89 2.28
H 2.64 1.73 0.76
H 3.71 0.89 -0.39
H -0.28 -0.08 -0.45
H 0.34 0.75 -2.58
H -0.27 1.50 -1.08

Product (Å), 17.6 kcal/mol from the start
C 0.84 -0.21 -1.27
C -0.61 -0.46 -1.59
N -1.57 -0.11 -0.84
C -1.27 0.59 0.40
N -0.01 1.34 0.46
C 0.93 0.94 -0.29
C -1.27 -0.38 1.57
O -2.55 -0.92 1.73
C -2.60 -1.82 2.81
C 2.26 1.61 -0.43
C 2.73 1.21 -1.83
C 1.73 0.22 -2.43
O 3.72 1.61 -2.37
H 1.26 -1.10 -0.79
H -0.85 -0.97 -2.52
H -0.53 -1.18 1.38
H -0.95 0.16 2.47
H -3.62 -2.18 2.88
H -1.93 -2.67 2.64
H -2.32 -1.34 3.75
H 2.22 2.69 -0.31
H 2.97 1.22 0.29
H -2.07 1.30 0.56
H 2.26 -0.59 -2.94
H 1.16 0.77 -3.18

Bond lengths, start to saddle to product (Å; atoms in order): C12–H23 1.09, 1.67, 4.96; C1–C12 3.95, 2.33, 1.53; C4–H23 3.60, 1.27, 1.09